Lowest calculated barriers found (gas phase, electronic energies; relative to separate molecules; products apart, ions in contact; closed-shell steps only)

{"reactant": "N#Cc1ccc(/C=C/P)cc1", "reactions_kj_mol": [{"product": "N#Cc1ccc(C2CP2)cc1", "barrier": 189, "reaction_energy": -10, "error": 9}]}
{"reactant": "CC(N)SC(C)(C)O", "reactions_kj_mol": [{"product": "CC(C)=O.CC([NH3+])[S-]", "barrier": 102, "reaction_energy": 148, "error": 2, "type": "loss of acetone"}, {"product": "CC(C)=O.CC(N)S", "barrier": 209, "reaction_energy": 51, "error": 2, "type": "loss of acetone"}, {"product": "C=C(C)O.CC(N)S", "barrier": 255, "reaction_energy": 97, "error": 2}, {"product": "C=C(C)SC(C)N.O", "barrier": 319, "reaction_energy": 75, "error": 2, "type": "loss of water"}, {"product": "C=CSC(C)(C)O.N", "barrier": 326, "reaction_energy": 80, "error": 2, "type": "loss of ammonia"}, {"product": "C[C-](C)[S+](O)C(C)N", "barrier": 348, "reaction_energy": 197, "error": 2, "type": "[1,2] shift of a group"}]}
{"reactant": "CCC#[NH+]", "reactions_kj_mol": [{"product": "C#[NH+].C=C", "barrier": 258, "reaction_energy": 174, "error": 1, "type": "loss of ethylene"}, {"product": "CC1=[NH+]C1", "barrier": 292, "reaction_energy": 108, "error": 1}, {"product": "C=CC#[NH+].[H][H]", "barrier": 343, "reaction_energy": 166, "error": 1, "type": "loss of hydrogen"}, {"product": "CC=C=[NH2+]", "barrier": 368, "reaction_energy": 43, "error": 1}, {"product": "[NH2+]=C1CC1", "barrier": 373, "reaction_energy": 47, "error": 1}]}
{"reactant": "CO/C=C/P", "reactions_kj_mol": [{"product": "COC1CP1", "barrier": 221, "reaction_energy": 4, "error": 8}, {"product": "COCC=P", "barrier": 246, "reaction_energy": 23, "error": 2, "type": "[1,3] hydrogen shift"}, {"product": "PC1COC1", "barrier": 344, "reaction_energy": 27, "error": 1}, {"product": "C1=CP1.CO", "barrier": 413, "reaction_energy": 147, "error": 2, "type": "loss of methanol"}]}
{"reactant": "O[C@]12CNCS[C@@]1(O)C2", "reactions_kj_mol": [{"product": "C=NC[C@]1(O)C[C@]1(O)S", "barrier": 175, "reaction_energy": 51, "error": 3}, {"product": "CC1(O)CNCSC1=O", "barrier": 228, "reaction_energy": -129, "error": 3}, {"product": "O=C1CC1(O)CNCS", "barrier": 237, "reaction_energy": 94, "error": 3}, {"product": "O.OC12C=C1CNCS2", "barrier": 336, "reaction_energy": 168, "error": 3, "type": "loss of water"}]}
{"reactant": "O=C1C[SiH2]COC1=S", "reactions_kj_mol": [{"product": "C=C1O[SiH2]COC1=S", "barrier": 153, "reaction_energy": -52, "error": 3, "type": "[1,3] shift of a group"}, {"product": "[OH+]=C1C[SiH-]COC1=S", "barrier": 255, "reaction_energy": 182, "error": 2, "type": "[1,4] hydrogen shift"}, {"product": "C=[SiH]CC(=O)C(=O)S", "barrier": 259, "reaction_energy": 51, "error": 9}, {"product": "C=C(O)C(=S)OC=[SiH2]", "barrier": 299, "reaction_energy": 179, "error": 3}, {"product": "O=C[SiH2]CC(O)=C=S", "barrier": 314, "reaction_energy": 122, "error": 3}]}
{"reactant": "COC(=N)[C@H](O)[C@@H](C)S", "reactions_kj_mol": [{"product": "CO[C@]1(N)S[C@H](C)[C@H]1O", "barrier": 188, "reaction_energy": 33, "error": 3}, {"product": "CO.C[C@H]1SC(=N)[C@@H]1O", "barrier": 257, "reaction_energy": 91, "error": 3, "type": "loss of methanol"}, {"product": "C=CS.CO/C(N)=C\\O", "barrier": 286, "reaction_energy": 193, "error": 3}]}
{"reactant": "OB(O)/C=C/P", "reactions_kj_mol": [{"product": "OB(O)C1CP1", "barrier": 199, "reaction_energy": -27, "error": 9}, {"product": "OB(O)CC=P", "barrier": 252, "reaction_energy": -5, "error": 2, "type": "[1,3] hydrogen shift"}, {"product": "C=CP.O=BO", "barrier": 276, "reaction_energy": 107, "error": 2}, {"product": "OB1OC1CP", "barrier": 319, "reaction_energy": 129, "error": 2}]}
{"reactant": "CC(=S)CN.CC1=NOCC1", "reactions_kj_mol": [{"product": "CC1=[N+](C(C)([S-])CN)OCC1", "barrier": 62, "reaction_energy": 38, "error": 3, "type": "addition"}, {"product": "C/C(=C\\N)SC1(C)CCON1", "barrier": 94, "reaction_energy": -39, "error": 3, "type": "addition"}, {"product": "CC1=CCON1C(C)(S)CN", "barrier": 122, "reaction_energy": -11, "error": 3, "type": "addition"}]}
{"reactant": "C=C(O)C(Br)=C=CC", "reactions_kj_mol": [{"product": "C/C=C1\\CC(O)=C1Br", "barrier": 143, "reaction_energy": -35, "error": 2, "type": "ring closure (ring of 4)"}, {"product": "CC#C/C(Br)=C(\\C)O", "barrier": 207, "reaction_energy": -33, "error": 2, "type": "[1,5] hydrogen shift"}, {"product": "Br.C=CC#CC(=C)O", "barrier": 208, "reaction_energy": 82, "error": 3, "type": "loss of hydrogen bromide"}, {"product": "C=CC1=C(Br)C1(C)O", "barrier": 218, "reaction_energy": 65, "error": 3}, {"product": "C=C=O.CCC#CBr", "barrier": 237, "reaction_energy": 105, "error": 2, "type": "loss of ketene"}, {"product": "CC=C=C(Br)C(C)=O", "barrier": 245, "reaction_energy": -48, "error": 2, "type": "[1,3] hydrogen shift"}, {"product": "C=C1OC(CC)=C1Br", "barrier": 293, "reaction_energy": 24, "error": 2}, {"product": "C=C/C=C(/Br)C(=C)O", "barrier": 296, "reaction_energy": -50, "error": 2, "type": "[1,3] hydrogen shift"}]}
{"reactant": "C/C([SiH3])=C(/C#CN)OP", "reactions_kj_mol": [{"product": "CC(=[SiH2])C(=C=CN)OP", "barrier": 135, "reaction_energy": 55, "error": 3, "type": "[1,5] hydrogen shift"}, {"product": "CC([SiH3])C(=C=C=N)OP", "barrier": 243, "reaction_energy": -2, "error": 3, "type": "[1,5] hydrogen shift"}, {"product": "C/C([SiH3])=C(/C=C=N)OP", "barrier": 306, "reaction_energy": -51, "error": 3}, {"product": "CC1([SiH3])C(C=N)=C1OP", "barrier": 306, "reaction_energy": 75, "error": 3}]}
{"reactant": "C=C(C)C(=C)[C@H](S)[C@@H](N)BC", "reactions_kj_mol": [{"product": "C=C1[C@H](S)[C@H](BC)NC1(C)C", "barrier": 305, "reaction_energy": -56, "error": 3}, {"product": "C=CC(=C)C.CBC(N)C=S", "barrier": 331, "reaction_energy": 95, "error": 3}, {"product": "C=C1C(C)CC[BH-]2[NH2+]C2C1S", "barrier": 381, "reaction_energy": -90, "error": 3}]}